Calculated reactions, lowest barriers found (electronic energies, gas phase; reactants and products apart; closed-shell steps only)

Reactant: O=C1OCC=NC1Cl
Product: Cl.O=c1cncco1
Barrier: 41.2 ± 0.6 kcal/mol
Reaction energy: +5.5 ± 0.6 kcal/mol

Reactant: O=C1OCC=NC1Cl
Product: C=C/N=C/Cl.O=C=O
Barrier: 51.7 ± 0.6 kcal/mol
Reaction energy: -7.7 ± 0.6 kcal/mol

Reactant: O=C1OCC=NC1Cl
Product: O=CC/N=C\C(=O)Cl
Barrier: 57.4 ± 0.6 kcal/mol
Reaction energy: +11.2 ± 0.6 kcal/mol

Reactant: O=C1OCC=NC1Cl
Product: OC1=C(Cl)N=CCO1
Barrier: 73.3 ± 0.6 kcal/mol
Reaction energy: +14.2 ± 0.6 kcal/mol

Reactant: O=C1OCC=NC1Cl
Product: O=C=C(Cl)/N=C\CO
Barrier: 76.0 ± 0.6 kcal/mol
Reaction energy: +38.0 ± 0.6 kcal/mol

Reactant: O=C1OCC=NC1Cl
Product: OC1=[O+][CH-]C=NC1Cl
Barrier: 78.8 ± 0.6 kcal/mol
Reaction energy: +46.1 ± 0.6 kcal/mol

Reactant: O=C1OCC=NC1Cl
Product: O=C/C=N\C(Cl)C=O
Barrier: 80.0 ± 0.6 kcal/mol
Reaction energy: +23.6 ± 0.6 kcal/mol

Reactant: CC1(C)CC2=CC(=O)N1C2
Product: C=C1C=C([O-])[N+](=C(C)C)C1
Barrier: 13.3 ± 0.7 kcal/mol
Reaction energy: -39.4 ± 0.7 kcal/mol

Reactant: CC1(C)CC2=CC(=O)N1C2
Product: CC1(C)CC2(C=C=O)CN12
Barrier: 35.8 ± 2.1 kcal/mol
Reaction energy: -12.7 ± 0.7 kcal/mol

Reactant: CC1(C)CC2=CC(=O)N1C2
Product: C=C1CC(C)(C)N2C(=O)C12
Barrier: 36.0 ± 2.2 kcal/mol
Reaction energy: -32.6 ± 0.7 kcal/mol

Reactant: CC1(C)CC2=CC(=O)N1C2
Product: CC1(C)CC2=C=C(O)N1C2
Barrier: 78.7 ± 0.7 kcal/mol
Reaction energy: +44.4 ± 0.7 kcal/mol

Reactant: C[C@@H]1BCC[C@@H](S)C1
Product: BCCC(S)/C=C/C
Barrier: 27.2 ± 0.6 kcal/mol
Reaction energy: +21.8 ± 0.6 kcal/mol

Reactant: C[C@@H]1BCC[C@@H](S)C1
Product: BCCC(S)/C=C\C
Barrier: 31.5 ± 0.6 kcal/mol
Reaction energy: +22.7 ± 0.6 kcal/mol

Reactant: C[C@@H]1BCC[C@@H](S)C1
Product: B=C(C)CC(S)CC
Barrier: 55.1 ± 0.6 kcal/mol
Reaction energy: +43.6 ± 0.6 kcal/mol

Reactant: C[C@@H]1BCC[C@@H](S)C1
Product: CC1BCCC=C1.S
Barrier: 70.2 ± 0.6 kcal/mol
Reaction energy: +20.0 ± 0.6 kcal/mol

Reactant: CC1CC=NS1.CN(N)C(=O)Br
Product: C[C@@H]1C[C@@H](NN(C)C(=O)Br)NS1
Barrier: 48.8 ± 0.8 kcal/mol
Reaction energy: -9.6 ± 0.8 kcal/mol

Reactant: CC/C=C(\C)[C@@H](F)[C@@H](C)Cl
Product: C=CC(F)/C(C)=C/CC.Cl
Barrier: 59.9 ± 0.7 kcal/mol
Reaction energy: +20.2 ± 0.7 kcal/mol

Reactant: CC/C=C(\C)[C@@H](F)[C@@H](C)Cl
Product: C=CCl.CCC/C(C)=C\F
Barrier: 61.4 ± 0.7 kcal/mol
Reaction energy: +28.1 ± 0.7 kcal/mol

Reactant: CC/C=C(\C)[C@@H](F)[C@@H](C)Cl
Product: C/C=C(F)\C(C)=C\CC.Cl
Barrier: 62.8 ± 0.7 kcal/mol
Reaction energy: +18.2 ± 0.7 kcal/mol

Reactant: CC/C=C(\C)[C@@H](F)[C@@H](C)Cl
Product: C=CCl.CCC/C(C)=C/F
Barrier: 63.9 ± 0.7 kcal/mol
Reaction energy: +28.6 ± 0.7 kcal/mol

Reactant: CC/C=C(\C)[C@@H](F)[C@@H](C)Cl
Product: CC/C=C(C)/C=C(\C)Cl.F
Barrier: 64.5 ± 0.7 kcal/mol
Reaction energy: +11.2 ± 0.7 kcal/mol

Reactant: CC/C=C(\C)[C@@H](F)[C@@H](C)Cl
Product: C/C=C\C(C)=C/C(C)Cl.F
Barrier: 80.8 ± 0.8 kcal/mol
Reaction energy: +10.4 ± 0.7 kcal/mol

Reactant: CC/C=C(\C)[C@@H](F)[C@@H](C)Cl
Product: CC[C@H]1C[C@@H](Cl)[C@H](F)[C@@H]1C
Barrier: 100.9 ± 0.7 kcal/mol
Reaction energy: -16.2 ± 0.7 kcal/mol

Reactant: CP1C=CCCC1
Product: C=C.C=C/C=P/C
Barrier: 58.5 ± 0.5 kcal/mol
Reaction energy: +46.6 ± 0.5 kcal/mol

Reactant: CP1C=CCCC1
Product: C.C1=CCCP=C1
Barrier: 70.6 ± 0.5 kcal/mol
Reaction energy: +19.6 ± 0.5 kcal/mol

Reactant: CP1C=CCCC1
Product: C=P1=CCCCC1
Barrier: 78.2 ± 0.5 kcal/mol
Reaction energy: +37.1 ± 0.5 kcal/mol

Reactant: CP1C=CCCC1
Product: C#CCCCPC
Barrier: 95.0 ± 2.1 kcal/mol
Reaction energy: +37.3 ± 0.5 kcal/mol

Reactant: CP1C=CCCC1
Product: CC/C=C\C=P/C
Barrier: 104.9 ± 0.5 kcal/mol
Reaction energy: +19.4 ± 0.5 kcal/mol

Reactant: CC[C@@H]1[C@H](C#N)[C@H]1SC
Product: CC/C=C(\CC#N)SC
Barrier: 71.0 ± 0.7 kcal/mol
Reaction energy: -2.8 ± 0.6 kcal/mol

Reactant: C=C(C)OPC.CC1=CCC1
Product: CPO[C@@H](C)C[C@H]1CC=C1C
Barrier: 39.0 ± 0.8 kcal/mol
Reaction energy: -22.3 ± 0.8 kcal/mol

Reactant: C=C(C)OPC.CC1=CCC1
Product: CPO[C@@H](C)C[C@]1(C)C=CC1
Barrier: 39.9 ± 0.8 kcal/mol
Reaction energy: -19.0 ± 0.8 kcal/mol

Reactant: C=C(C)OPC.CC1=CCC1
Product: C=C1CCC1C(C)(C)OPC
Barrier: 41.4 ± 0.8 kcal/mol
Reaction energy: -24.0 ± 0.8 kcal/mol

Reactant: C=C(C)OPC.CC1=CCC1
Product: CPOC(C)(C)C1(C)C=CC1
Barrier: 43.5 ± 0.8 kcal/mol
Reaction energy: -20.9 ± 0.8 kcal/mol

Reactant: C=C(C)OPC.CC1=CCC1
Product: C=C(C)OPC[C@@H]1CC[C@H]1C
Barrier: 87.4 ± 0.8 kcal/mol
Reaction energy: -25.0 ± 0.8 kcal/mol

Reactant: C=C(C)OPC.CC1=CCC1
Product: CPO[C@@H](C)C[C@H]1C=C(C)C1
Barrier: 97.3 ± 1.0 kcal/mol
Reaction energy: -22.1 ± 0.8 kcal/mol

Reactant: CC=C=C=C(C)/N=C/C
Product: CC1=N[C@@H](C)[C@@H](C)C#C1
Barrier: 33.8 ± 0.6 kcal/mol
Reaction energy: +13.2 ± 0.6 kcal/mol

Reactant: CC=C=C=C(C)/N=C/C
Product: C=C(C#CCC)/N=C/C
Barrier: 58.9 ± 0.6 kcal/mol
Reaction energy: -8.0 ± 0.6 kcal/mol

Reactant: CC=C=C=C(C)/N=C/C
Product: C=CC#CC(C)/N=C/C
Barrier: 64.4 ± 0.6 kcal/mol
Reaction energy: -3.5 ± 0.6 kcal/mol

Reactant: C=C(C)/C(OC)=C(/C)P
Product: COC1=C(C)CPC1C
Barrier: 46.0 ± 0.6 kcal/mol
Reaction energy: -22.5 ± 0.6 kcal/mol

Reactant: NOC(O)(O)F
Product: F.NOC(=O)O
Barrier: 30.2 ± 0.4 kcal/mol
Reaction energy: -1.4 ± 0.4 kcal/mol

Reactant: NOC(O)(O)F
Product: NO.O=C(O)F
Barrier: 44.4 ± 0.4 kcal/mol
Reaction energy: +6.3 ± 0.4 kcal/mol

Reactant: NOC(O)(O)F
Product: NOC(=O)F.O
Barrier: 45.0 ± 0.4 kcal/mol
Reaction energy: +6.2 ± 0.4 kcal/mol

Reactant: N#C[C@]12C[C@H]1C2
Product: C=CC(=C)C#N
Barrier: 41.5 ± 0.4 kcal/mol
Reaction energy: -25.7 ± 0.4 kcal/mol

Reactant: N#C[C@]12C[C@H]1C2
Product: N=C1[C@]23C[C@]12C3
Barrier: 98.6 ± 0.4 kcal/mol
Reaction energy: +40.9 ± 0.4 kcal/mol

Reactant: N#C[C@]12C[C@H]1C2
Product: N=C=C1C=CC1
Barrier: 104.6 ± 2.0 kcal/mol
Reaction energy: +12.9 ± 0.4 kcal/mol

Reactant: N#C[C@]12C[C@H]1C2
Product: C=C1CC1C#N
Barrier: 111.6 ± 2.1 kcal/mol
Reaction energy: -4.8 ± 0.4 kcal/mol